Calculated barriers (gas phase, no zero-point energy)

product, barrier (kcal/mol)

NC1OOC1=O
NC=O.O=C=O	27.2 ± 2.1
N=CC(=O)OO	40.6 ± 0.4
NC1OC12OO2	44.0 ± 0.4